Isomers by computed energy, eV (gas phase, no zero-point energy; best shapes found)

| isomer | energy |
|---|---|
| C/C(N)=C(/C=O)OC=S | 0.00 |
| C/C(N)=C(\C=O)OC=S | 0.02 ± 0.03 |
| CC1(N)OC=C1OC=S | 1.23 ± 0.03 |
| C[C@@]12N[C@@H](S)OC1=CO2 | 2.14 ± 0.03 |

---

| isomer | energy |
|---|---|
| CC1(CO)OCCCP1 | 0.00 |
| COC1(C)COCCP1 | 0.46 ± 0.03 |
| C=CPC(C)(CO)OC | 1.00 ± 0.03 |
| COCC/P=C(/C)OC | 1.25 ± 0.03 |
| CO/C(C)=C\OCCP | 1.34 ± 0.03 |

---

| isomer | energy |
|---|---|
| COP(=O)(OC)[C@@H]1CCC[C@H]1S | 0.00 |
| CCC/C(=C/S)P(=O)(OC)OC | 0.54 ± 0.04 |
| COP(=O)(CCCCC=S)OC | 0.61 ± 0.04 |
| COP(O)(OC)=C1CCCC1S | 1.66 ± 0.04 |
| COP(O)(=CCC/C=C\S)OC | 2.46 ± 0.04 |

---

| isomer | energy |
|---|---|
| C/C(=C(\C#N)SS)C(C)NN | 0.00 |
| C[C@@H]1NN[C@]1(C)[C@@H](C#N)SS | 0.40 ± 0.03 |
| C=C(C(=C=N)SS)C(C)NN | 1.08 ± 0.03 |

---

| isomer | energy |
|---|---|
| C=C=C(O)C(F)SSC | 0.00 |
| CSSC=C=C(F)CO | 0.12 ± 0.03 |
| CSSC(=C=CF)CO | 0.16 ± 0.03 |
| CSSC(F)C#CCO | 0.18 ± 0.03 |
| CSSC(F)/C=C1\CO1 | 0.26 ± 0.03 |

---

| isomer | energy |
|---|---|
| C/C(CN)=C(/[O-])C=[NH2+] | 0.00 |
| C[C@@]1(CN)C(=O)[C@@H]1N | 0.34 ± 0.03 |
| CC([C]N)(C=O)CN | 0.64 ± 0.03 |

---

| isomer | energy |
|---|---|
| Brc1cc2c(s1)[C@H]1O[C@H]1S2 | 0.00 |
| O=C1CSC(=C=CBr)C1=S | 0.91 ± 0.03 |
| O=CC1SC(=C=CBr)C1=S | 1.57 ± 0.03 |
| S=C1C(=C=CBr)S[C@@H]2O[C@H]12 | 1.82 ± 0.03 |
| SC1=C(C#CBr)S[C@@H]2O[C@H]12 | 2.05 ± 0.03 |

---

| isomer | energy |
|---|---|
| Cc1cc(=O)scn1 | 0.00 |
| CC1=C=C(O)SC=N1 | 2.23 ± 0.02 |
| C/C(C#CO)=N/C=S | 2.75 ± 0.02 |

---

| isomer | energy |
|---|---|
| C=[N+]=C(C#N)C(=N)[NH-] | 0.00 |
| C=NC(=C=N[NH-])C#[NH+] | 0.57 ± 0.09 |
| C=NC1=C=NNC1=N | 0.64 ± 0.09 |
| C=NC1=C=NN=C1N | 0.97 ± 0.09 |

---

| isomer | energy |
|---|---|
| C=C(C)NCOCC=O | 0.00 |
| C[C@@]12CO[C@@H]1COCN2 | 0.08 ± 0.03 |
| C=N[C@]1(C)CO[C@@H]1CO | 0.51 ± 0.03 |